Calculated reactions (gas phase, electronic energies; products apart; closed-shell steps only; machine-learned potential, ±0.6 kcal/mol)

CN[C@@H](CN)[CH2:1][C@H:2](C)[Br:3]>>CNC(CN)/[CH:1]=[CH:2]/C.[BrH:3]
broken C1-H4, C2-Br3; formed Br3-H4
barrier 53.5 kcal/mol, energy change 21.9 kcal/mol

CN[C@@H](CN)C[C@H:1]([CH3:2])[Br:3]>>CNC(CN)C[CH:1]=[CH2:2].[BrH:3]
broken C1-Br3, C2-H4; formed Br3-H4
barrier 58.3 kcal/mol, energy change 25.2 kcal/mol

CN[C@H:1](C[C@H](C)Br)[CH2:2][NH2:3]>>CN[C:1](CC(C)Br)=[CH2:2].[NH3:3]
broken C1-H4, C2-N3; formed N3-H4
barrier 75.5 kcal/mol, energy change 7.5 kcal/mol

---

CC1=N[CH2:1]C(C)[N:2]1[OH:3]>>CC1=[N:2]C(C)[CH:1]=N1.[OH2:3]
broken C1-H4, N2-O3; formed O3-H4
barrier 53.4 kcal/mol, energy change -25.9 kcal/mol

CC1=NC[CH:1](C)[N:2]1[OH:3]>>CC1=NC[C:1](C)=[N:2]1.[OH2:3]
broken C1-H4, N2-O3; formed O3-H4
barrier 56.5 kcal/mol, energy change -30.0 kcal/mol

CC1C[N:2]=[C:1](C)N1[OH:3]>>C[C@H]1C[NH:2][C@@:1]2(C)N1[O:3]2
broken O3-H4; formed C1-O3, N2-H4
barrier 70.1 kcal/mol, energy change 9.8 kcal/mol

CC1=N[CH2:1][CH:2](C)[N:3]1O>>CC(/N=[CH:1]\[CH2:2]C)=[N:3]\O
broken C1-H4, C2-N3; formed C2-H4
barrier 74.0 kcal/mol, energy change 10.4 kcal/mol

---

O=C(O)C([CH2:1]c1ccc(C(F)(F)F)cc1)=[O:2]>>O=C(O)/C(=[CH:1]/c1ccc(C(F)(F)F)cc1)[OH:2]
broken C1-H3; formed O2-H3
barrier 75.9 kcal/mol, energy change -3.5 kcal/mol